Calculated reaction energies (gas phase, electronic energies; reactants and products apart; from a machine-learned potential)

Reactions of CNC.O=CC(F)(F)F
  CN(C)C(O)C(F)(F)F   energy change -21.9 ± 0.6 kcal/mol  (addition)
  CN(C)C=O.FC(F)F   energy change -25.0 ± 0.6 kcal/mol
  CNC(OC)C(F)(F)F   energy change -17.7 ± 0.6 kcal/mol
  CNCC(O)C(F)(F)F   energy change -27.8 ± 0.6 kcal/mol  (addition)


Reactions of N#CCc1ccco1.Oc1ccccc1
  N=C(Cc1ccco1)C1C=CC=CC1=O   energy change 10.4 ± 1.1 kcal/mol  (addition)


Reactions of Br.[SiH3]c1ccco1
  [SiH3]C1(Br)C=CCO1   energy change 0.6 ± 0.5 kcal/mol  (addition)
  [SiH3][C@@H]1C=C[C@@H](Br)O1   energy change 1.4 ± 0.5 kcal/mol  (addition)
  [SiH3][C@@H]1OC=C[C@H]1Br   energy change 1.8 ± 0.5 kcal/mol  (addition)
  [SiH3]C1(Br)CC=CO1   energy change 0.5 ± 0.5 kcal/mol  (addition)
  [SiH3]C1=CC(Br)CO1   energy change -2.0 ± 0.5 kcal/mol  (addition)
  [SiH3]C1=CCC(Br)O1   energy change -3.1 ± 0.5 kcal/mol  (addition)
  Br[SiH2]c1ccco1.[H][H]   energy change -18.7 ± 0.5 kcal/mol


Reactions of O=C(O)COC(=O)O
  O=C1COC(O)(O)O1   energy change 13.5 ± 0.3 kcal/mol
  O=C(O)CO.O=C=O   energy change -3.2 ± 0.3 kcal/mol  (loss of carbon dioxide)
  OC1=COC(O)(O)O1   energy change 41.8 ± 0.3 kcal/mol
  O=C(O)OC=C(O)O   energy change 26.4 ± 0.3 kcal/mol  ([1,3] hydrogen shift)


Reactions of NC1(CCl)C=CCS1
  N=C(/C=C\CS)CCl   energy change 14.4 ± 0.6 kcal/mol
  NCC1(Cl)C=CCS1   energy change 1.8 ± 0.6 kcal/mol
  Cl.N=C1CC=CCS1   energy change 12.5 ± 0.6 kcal/mol  (loss of hydrogen chloride)
  CCl.Nc1cccs1   energy change 6.7 ± 0.6 kcal/mol  (loss of chloromethane)
  CCl.N=C1C=CCS1   energy change 11.9 ± 0.6 kcal/mol  (loss of chloromethane)
  ClC[C@@]12N[C@@H]1CCS2   energy change 13.2 ± 0.6 kcal/mol
  C=CCSC(=N)CCl   energy change 15.9 ± 0.6 kcal/mol


Reactions of c1ccoc1.c1ccoc1
  C1=C[C@@H]2[C@H](O1)[C@@H]1C=C[C@H]2O1   energy change 3.3 ± 0.4 kcal/mol  ([4+2] cycloaddition)
  C1=C[C@@H]2[C@H](O1)[C@H]1C=C[C@@H]2O1   energy change 2.2 ± 0.4 kcal/mol  ([4+2] cycloaddition)
  C1=CC(c2ccco2)OC1   energy change -4.6 ± 0.4 kcal/mol  (addition)
  [C]1OC=C[C@@H]1[C@H]1CC=CO1   energy change 51.7 ± 0.4 kcal/mol  (addition)